Computed reactions and barriers (electronic energies, gas phase; reactants and products apart; ±0.8 kcal/mol)

C[N+](=[CH2:3])[O-:4].O=P(O)(O)O[C:1](CCCl)=[O:2]>>CN1[CH2:3][O:2][C:1](CCCl)(OP(=O)(O)O)[O:4]1
formed C1-O4, O2-C3
activation energy 7.9 kcal/mol; ΔE -12.7 kcal/mol

C=[N+:2](C)[O-:3].O=C(CC[Cl:1])OP(=O)(O)O>>C=[N:2]C.O=C(CC[Cl+:1][O-:3])OP(=O)(O)O
broken N2-O3; formed Cl1-O3
activation energy 67.8 kcal/mol; ΔE 49.8 kcal/mol

CP(C)/[CH:1]=[CH:2]\OCB(O)[OH:3]>>CP(C)[CH2:1][CH:2]1OCB(O)[O:3]1
broken O3-H4; formed C1-H4, C2-O3
activation energy 47.9 kcal/mol; ΔE -8.4 kcal/mol

CP(C)/[CH:1]=[CH:2]\OCB(O)[OH:3]>>CP(C)[CH:1]1[CH2:2]OCB(O)[O:3]1
broken O3-H4; formed C1-O3, C2-H4
activation energy 78.3 kcal/mol; ΔE -0.7 kcal/mol